Calculated barriers (gas phase, electronic energies; relative to separate molecules; closed-shell steps only; from a machine-learned potential)

Reactions of C#CNCCC=C

| product | barrier (kcal/mol) |
|---|---|
| C=C=N.C=CC=C | 46.7 ± 0.5 |
| C#CN=C.C=CC | 46.7 ± 0.5 |

---

Reactions of C=NCOC1(C)OCOC1=C

| product | barrier (kcal/mol) |
|---|---|
| C[C@@]12OC=NCC[C@H]1OCO2 | 45.4 ± 0.8 |
| C=NC=O.CC1=C(C)OCO1 | 46.9 ± 0.8 |
| C=C1OCOC1C.C=NC=O | 72.9 ± 2.1 |
| C#CC(C)(OCO)OCN=C | 91.4 ± 0.8 |

---

Reactions of COCN1NCC(C)SC1=O

| product | barrier (kcal/mol) |
|---|---|
| COC/N=C(\O)SC(C)C=N | 74.9 ± 0.8 |
| CO/C=N/C(=O)SC(C)CN | 86.2 ± 0.8 |
| COCN(C=O)NCC(C)=S | 89.7 ± 0.8 |

---

Reactions of C/N=C/NN.S=C1SNC1Cl

| product | barrier (kcal/mol) |
|---|---|
| C/N=C/[NH+]=N.[S-][C@@H]1SN[C@@H]1Cl | 39.5 ± 2.2 |

---

Reactions of C1=C2OCC1NO2

| product | barrier (kcal/mol) |
|---|---|
| O=C1OC[C@@H]2N[C@H]12 | 1.7 ± 2.1 |

---

Reactions of CC[C@@](C)(SN)[C@@H](C)S

| product | barrier (kcal/mol) |
|---|---|
| CC=S.CCC(C)SN | 79.6 ± 0.6 |
| C/C=C(/C)SN.CCS | 104.0 ± 0.7 |
| C/C(S)=C(\C)SN.CC | 111.7 ± 0.6 |